Computed reactant, transition state and product (gas phase, no zero-point energy; ±2 kcal/mol)

C[C@@H]1C[C@@H]2C=C1OC2 → C[C@@H]1C[C@H]2C[C@H]2C1=O ([1,3] shift of a group)

Reactant (Å):
C 0.54 0.35 -2.21
C 0.02 -0.42 -1.01
C -0.97 0.43 -0.13
C -0.28 0.51 1.25
C 1.18 0.53 0.86
C 1.07 -0.70 0.05
O 0.60 -1.66 0.95
C -0.28 -0.91 1.85
H -0.29 0.64 -2.86
H 1.05 1.26 -1.90
H 1.24 -0.25 -2.79
H -0.44 -1.35 -1.32
H -1.96 -0.02 -0.06
H -1.08 1.43 -0.56
H -0.65 1.28 1.92
H 1.99 0.74 1.54
H -1.26 -1.39 1.84
H 0.13 -0.93 2.86

Transition state (Å), 17.4 kcal/mol above it:
C 0.47 0.40 -2.26
C 0.00 -0.40 -1.06
C -1.01 0.41 -0.16
C -0.31 0.53 1.22
C 1.16 0.58 0.83
C 1.06 -0.63 -0.00
O 0.92 -1.66 0.76
C -0.41 -0.78 1.96
H -0.38 0.66 -2.90
H 0.95 1.33 -1.94
H 1.18 -0.17 -2.86
H -0.42 -1.35 -1.36
H -1.97 -0.09 -0.08
H -1.16 1.40 -0.58
H -0.66 1.37 1.82
H 1.95 0.72 1.56
H -1.29 -1.40 1.82
H 0.10 -0.88 2.91

Product (Å), at -91.0 kcal/mol:
C 0.23 -0.27 -2.30
C -0.12 -0.40 -0.83
C -0.85 0.80 -0.22
C -0.39 0.87 1.23
C 0.87 0.04 1.37
C 1.13 -0.56 0.04
O 2.18 -1.04 -0.33
C -0.45 -0.39 2.01
H -0.67 -0.20 -2.91
H 0.83 0.63 -2.47
H 0.82 -1.12 -2.63
H -0.71 -1.31 -0.69
H -1.93 0.72 -0.31
H -0.54 1.71 -0.74
H -0.47 1.81 1.76
H 1.70 0.30 2.01
H -0.96 -1.24 1.60
H -0.48 -0.31 3.09

Changing bonds at start, saddle and product (Å; atoms numbered as listed): O7–C8 1.47, 2.00, 3.57; C5–C8 2.29, 2.37, 1.52